FCBr with 5 partners: lowest computed barriers found (gas phase, electronic energies; reactants and products apart; closed-shell steps only; machine-learned potential)

barrier and reaction energy in kJ/mol
nitrone → CN(CBr)OCF   191 ± 2   -104 ± 2
1,3-butadiene → C=CC(Br)CCF   207 ± 3   -107 ± 2
hydrogen bromide → BrCBr.F   212 ± 1   -25 ± 1
hydrogen fluoride → Br.FCF   232 ± 2   0 ± 1
silane → CF.[SiH3]Br   254 ± 1   -144 ± 1